Computed reactions and their energies (electronic energies, gas phase; products apart; closed-shell steps only; ±0.6 kcal/mol)

product, reaction energy (kcal/mol)

N=CN(O)C(=N)C=O
C#N.N/C(C=O)=N\O	-4
N=CN1OC(O)C1=N	13
N=CN(O)[C]N.[C-]#[O+]	18
N=C=NC=N.O=CO	-27
C#N.N=C(C=O)NO	10

* * *

C=CC(F)(CF)NOC(=C)N
C=CC(F)(CF)[N-]OC(C)=[NH2+]	9
N=C1CCCC(F)(CF)NO1	-25
C=C=N.C=CC(F)(CF)[NH2+][O-]	45
C=C/C(CF)=N/OC(=C)N.F	4
C=CC(F)(CF)NOC(C)=N	-13
C=C=N.C=CC(F)(CF)NO	26

* * *

C/C=N/[SiH]1NNC(=N)O1
C/C=N/[SiH](O)NNC#N	5
C/C=N/[SiH](O)NN=C=N	13
C=CN[SiH]1NNC(=N)O1	-2